Calculated barriers (electronic energies, gas phase; machine-learned potential)

C1=N[S:1][CH2:2][NH:3][CH2:4]1 → C(N=[S:1])=[CH2:4].[CH2:2]=[NH:3] (retro-[4+2] cycloaddition): broken S1–C2, N3–C4; activation energy 54 ± 2 kcal/mol

C1=[N:1][S:2][CH2:3]NC1 → C(CN[CH:3]=[S:2])=[NH:1] (rearrangement): broken N1–S2, C3–H4; formed N1–H4; activation energy 70 ± 1 kcal/mol

C1[CH:1]=N[S:2][CH2:3][NH:4]1 → C([CH2:1]N=[S:2])[N:4]=[CH2:3] (rearrangement): broken S2–C3, N4–H5; formed C1–H5; activation energy 72 ± 1 kcal/mol

C1NC[CH:1]=[N:2]S1 → C1NC[C:1][NH:2]S1 ([1,2] hydrogen shift): broken C1–H3; formed N2–H3; activation energy 77 ± 1 kcal/mol